Calculated reactions, lowest barriers found (electronic energies, gas phase; products apart; ±2 kJ/mol)

Start: NCC(Cl)(Cl)C(O)O
→ NCC(Cl)(Cl)C=O.O: activation energy 207 kJ/mol   reaction energy +57 kJ/mol  (loss of water)
→ Cl.NCC(O)(Cl)C=O: activation energy 246 kJ/mol   reaction energy +41 kJ/mol  (loss of hydrogen chloride)
→ Cl.N/C=C(\Cl)C(O)O: activation energy 271 kJ/mol   reaction energy +55 kJ/mol  (loss of hydrogen chloride)
→ NCC(Cl)Cl.O=CO: activation energy 326 kJ/mol   reaction energy +15 kJ/mol  (loss of formic acid)
→ C=N.OC(O)C(Cl)Cl: activation energy 338 kJ/mol   reaction energy +118 kJ/mol
→ NCC(Cl)(Cl)C(=O)O.[H][H]: activation energy 360 kJ/mol   reaction energy +67 kJ/mol  (loss of hydrogen)


Start: CB1N(S)COC1(C)O
→ CB(C(C)=O)N(S)CO: activation energy 176 kJ/mol   reaction energy +32 kJ/mol


Start: C/C=N\C(=N)C(=S)Cl
→ C=C/N=C(\N)C(=S)Cl: activation energy 119 kJ/mol   reaction energy -18 kJ/mol  ([1,5] hydrogen shift)